Hydrogen transfer between molecules: 8 computed examples (electronic energies, gas phase; relative to separate molecules; products in contact; from a machine-learned potential)

(reaction energy; kJ/mol)
C#CC(=C)SN.O=CPF | C#C/C(C)=[S+]/N.[O-]C#[PH]F | 122 ± 9
CN(C)C.C[Si](C)(Cl)C[N+](=O)[O-] | C=[N+](C)C.C[Si](C)(Cl)CN([O-])O | 200 ± 9
C[Si](C)(Cl)CN.O=[O+][O-] | C[Si](C)(Cl)C=[NH2+].[O-]OO | 7 ± 9
N=C=C1NC1=O.N=CON=C=S | N#CC1=C([O-])N1.[NH2+]=CON=C=S | 19 ± 4
CN.C[Si](C)(Cl)C[N+](=O)[O-] | C=[NH2+].C[Si](C)(Cl)CN([O-])O | 198 ± 9
C1=NOPC1.S/C(=C\Cl)[C-]1C2O[S+]12 | C1=NO[P-]C1.S/C(CCl)=C1/C2O[S+]12 | 96 ± 9
O=C=C(Br)OP.PN=C=CS | O=C/C(Br)=[O+]/P.PN=C=C[S-] | -8 ± 4
C=NCC#CS.NSC1=NCC1 | C=NCC#C[S-].NSC1=[NH+]CC1 | -10 ± 4